Calculated relative energies of isomers, kcal/mol (gas phase, no zero-point energy; best shapes found; from a machine-learned potential, ±0.6 kcal/mol)

B/C=C(\C#N)OS < S/[O+]=C1\C[BH-]2N=C21 < S/[O+]=C1/C[BH-]2N=C21
0.0, 41.3, 41.7

CCC1CC(=O)CS1 < CCC1CC(O)=CS1 < CCC/C=C(/O)C=S < CCC(C)SC=C=O < C/C=C\CC(O)C=S < CC[C@@H]1C[C@]1(O)C=S
0.0, 10.9, 20.9, 21.5, 31.2, 33.5

C=C/C(=N\C(C)=C\C)NC < C=C/C(=N/C(C)=C/C)NC < C/C=C(\C)N1CC/C1=N/C < CC/C(C)=N\CC=C=NC < C/C=C(\C)N1CC=C1NC < CC/C(C)=[N+]1/CC=C1[N-]C < C/C=C(\C)[NH+]1CC=C1[N-]C
0.0, 3.5, 9.8, 16.8, 23.1, 40.1, 51.9

CCB(O)OC=C=N < N=C1B(O)CCC1O < O/C=C1\NCCB1O < CCB(O)C(=N)C=O < CCB(O)[NH+]=C=C[O-] < CCB1OC(O)C1=N < CCB1OC1(N)C=O
0.0, 1.6, 3.0, 3.7, 21.5, 25.1, 30.1

CBOC(CC)N(C)C < CCBOC(C)N(C)C < C[BH-](C)[O+]1CC1N(C)C
0.0, 0.9, 57.3

NCO[C@@]1(O)COC[C@]1(N)F < CNOC(=O)C(N)(F)COC < CNO[C@@]1(O)COC[C@]1(N)F
0.0, 32.0, 33.2